Isomers, calculated energies in kJ/mol (gas phase, electronic energies; best shapes found; from a machine-learned potential)

| isomer | energy |
|---|---|
| CS/N=C(\C=O)CO | 0 |
| CSNC(=C=O)CO | 60 ± 2 |
| CSNC1(C=O)CO1 | 64 ± 2 |

| isomer | energy |
|---|---|
| C1=CN=CCC1 | 0 |
| C1=CCCN=C1 | 0 |
| C1=NC[C@H]2C[C@@H]12 | 36 ± 2 |
| C1=N[C@H]2C[C@H]2C1 | 37 ± 2 |
| C=C/C=N\C=C | 82 ± 2 |
| C1=CN2CC2C1 | 83 ± 2 |

| isomer | energy |
|---|---|
| [N-]=[N+]=Cc1ccc([N+](=O)[O-])cc1 | 0 |
| [N-]=[N+]=Cc1ccc(ON=O)cc1 | 13 ± 4 |
| [N-]=[N+]=CC1=CC2O[N+]([O-])=C2C=C1 | 238 ± 4 |

| isomer | energy |
|---|---|
| CCC1(CF)CS1 | 0 |
| CC/C(F)=C\CS | 14 ± 2 |
| CC/C(=C\F)CS | 21 ± 2 |
| C=C(CC)C(F)S | 22 ± 2 |